Calculated reactions and barriers (electronic energies, gas phase; reactants and products apart; closed-shell steps only; machine-learned potential)

C=C(CCl)B(C)[O:1][CH:2](C)[OH:3]>>C=C(CCl)B(C)[OH:1].C[CH:2]=[O:3]
broken O1–C2, O3–H4; formed O1–H4
ΔE = 9.6 ± 0.7 kcal/mol; Ea = 47.8 ± 0.7 kcal/mol

CB(OC(C)[OH:3])[C:2](CCl)=[CH2:1]>>CB1O[C@@H](C)[O:3][C@@:2]1(CCl)[CH3:1]
broken O3–H4; formed C1–H4, C2–O3
ΔE = -11.6 ± 0.7 kcal/mol; Ea = 53.4 ± 0.7 kcal/mol

C=C(CCl)B(C)[O:1][CH:2](O)[CH3:3]>>C=C(CCl)B(C)[OH:1].O[CH:2]=[CH2:3]
broken O1–C2, C3–H4; formed O1–H4
ΔE = 18.8 ± 0.7 kcal/mol; Ea = 63.3 ± 0.7 kcal/mol

C=C(CCl)B(C)O[CH:1]([CH3:2])[OH:3]>>C=C(CCl)B(C)O[CH:1]=[CH2:2].[OH2:3]
broken C1–O3, C2–H4; formed O3–H4
ΔE = 20.5 ± 0.7 kcal/mol; Ea = 73.6 ± 0.7 kcal/mol

C=C(CCl)B(C)O[CH:1]([CH3:2])[OH:3]>>C=C(CCl)B(C)O[CH:1]=[O:3].[CH4:2]
broken C1–C2, O3–H4; formed C2–H4
ΔE = 6.1 ± 0.7 kcal/mol; Ea = 89.0 ± 0.7 kcal/mol

* * *

C[CH:2]1[C@H](O)[C@H]1O.NSCOC#[CH:1]>>C[C:2]1([CH2:1][C]OCSN)[C@H](O)[C@H]1O
broken C2–H3; formed C1–C2, C1–H3
ΔE = 4.2 ± 0.8 kcal/mol; Ea = 63.4 ± 2.2 kcal/mol

* * *

B/C(=C(\C)C(N)=[CH2:2])[CH3:1]>>BC(/C(C)=C(/N)[CH3:2])=[CH2:1]
broken C1–H3; formed C2–H3
ΔE = -1.6 ± 0.6 kcal/mol; Ea = 31.6 ± 0.6 kcal/mol

B/[C:1](C)=C(\C)C(N)=[CH2:2]>>B[C:1]1(C)C(C)=C(N)[CH2:2]1
formed C1–C2
ΔE = 7.0 ± 0.6 kcal/mol; Ea = 42.0 ± 0.6 kcal/mol

B/C(C)=C(\C)C(=[CH2:1])[NH2:2]>>B/C(C)=C(\C)C([CH3:1])=[NH:2]
broken N2–H3; formed C1–H3
ΔE = -4.0 ± 0.6 kcal/mol; Ea = 62.2 ± 0.6 kcal/mol

* * *

N[S:1][C:2](CCl)(CC=S)[SH:3]>>N[SH:1].S=CC[C:2](CCl)=[S:3]
broken S1–C2, S3–H4; formed S1–H4
ΔE = 23.1 ± 0.7 kcal/mol; Ea = 38.9 ± 0.7 kcal/mol

NSC(CCl)(C[CH:2]=[S:3])[SH:1]>>NS[C@]1(CCl)C[C@@H:2]([SH:3])[S:1]1
broken S1–H4; formed S1–C2, S3–H4
ΔE = -6.1 ± 0.6 kcal/mol; Ea = 38.9 ± 0.7 kcal/mol

NS[C:1](S)([CH2:2]Cl)[CH2:3]C=[S:4]>>C(=[CH2:3])[SH:4].NS/[C:1](S)=[CH:2]/Cl
broken C1–C3, C2–H5; formed S4–H5
ΔE = 22.9 ± 0.6 kcal/mol; Ea = 49.4 ± 0.7 kcal/mol

NSC(S)(CCl)[CH2:1]C=[S:2]>>NSC(S)(CCl)/[CH:1]=C/[SH:2]
broken C1–H3; formed S2–H3
ΔE = -0.8 ± 0.6 kcal/mol; Ea = 56.3 ± 0.6 kcal/mol

NS[C:1](CC=S)([SH:2])[CH2:3]Cl>>Cl[CH3:3].NS[C:1](CC=S)=[S:2]
broken C1–C3, S2–H4; formed C3–H4
ΔE = 14.3 ± 0.6 kcal/mol; Ea = 80.3 ± 2.1 kcal/mol

* * *

C[C@H:1]1[C@H:2]2[C:3](=O)[C@@:4]12C>>C/[CH:1]=[C:4](/C)[CH:2]=[C:3]=O
broken C1–C2, C3–C4
ΔE = -22.8 ± 0.3 kcal/mol; Ea = 43.0 ± 0.3 kcal/mol

C[C@H:1]1[C@H:2]2[C:3](=O)[C@@:4]12C>>C/[CH:1]=[CH:2]\[C:4](C)=[C:3]=O
broken C1–C4, C2–C3
ΔE = -18.8 ± 0.3 kcal/mol; Ea = 44.6 ± 0.3 kcal/mol

C[C@H]1[C@H:1]2C(=[O:2])[C@@:3]12[CH3:4]>>CC1[CH:1]=C([OH:2])[C:3]1=[CH2:4]
broken C1–C3, C4–H5; formed O2–H5
ΔE = -5.8 ± 0.3 kcal/mol; Ea = 59.4 ± 0.3 kcal/mol

C[C@@H]1[C@]2(C)C(=[O:2])[C@H:1]12>>C[C@@H]1[C@]2(C)C([OH:2])=[C:1]12
broken C1–H3; formed O2–H3
ΔE = 36.0 ± 0.4 kcal/mol; Ea = 84.9 ± 0.3 kcal/mol

* * *

C=C=[C:1]1[CH2:2][C:3](=O)[S:4]1>>C=C=[C:1]=[CH2:2].O=[C:3]=[S:4]
broken C1–S4, C2–C3
ΔE = 9.2 ± 0.5 kcal/mol; Ea = 55.2 ± 2.1 kcal/mol

C(=[CH2:1])=[C:2]1C[C:3](=[O:4])S1>>C(#[CH:1])[C@:2]12C[C@@:3]1([OH:4])S2
broken C1–H5; formed C2–C3, O4–H5
ΔE = 50.8 ± 0.5 kcal/mol; Ea = 66.8 ± 0.5 kcal/mol

C=C=C1[CH2:1][C:2](=O)[S:3]1>>C=C=C([CH:1]=[C:2]=O)[SH:3]
broken C1–H4, C2–S3; formed S3–H4
ΔE = 15.8 ± 0.5 kcal/mol; Ea = 67.1 ± 0.5 kcal/mol

C=[C:1]=C1[CH2:2][C:3](=O)[S:4]1>>C=[CH:1]C([CH:2]=[C:3]=O)=[S:4]
broken C2–H5, C3–S4; formed C1–H5
ΔE = -7.4 ± 0.5 kcal/mol; Ea = 79.9 ± 0.5 kcal/mol

C=C=C1SC(=[O:2])[CH2:1]1>>C=C=C1SC([OH:2])=[CH:1]1
broken C1–H3; formed O2–H3
ΔE = 23.7 ± 0.5 kcal/mol; Ea = 85.7 ± 0.5 kcal/mol